Computed reactions, easiest found (gas phase, electronic energies; products apart; closed-shell steps only; from a machine-learned potential, ±0.6 kcal/mol)

**COC(=O)C(C)CBr**
  Br.C=C(C)C(=O)OC   Ea = 57 kcal/mol; reaction energy +19 kcal/mol  (loss of hydrogen bromide)
  C=CC.COC(=O)Br   Ea = 70 kcal/mol; reaction energy +29 kcal/mol  (loss of propene)
  CCC(Br)C(=O)OC   Ea = 74 kcal/mol; reaction energy +2 kcal/mol
  COC(=O)CC(C)Br   Ea = 74 kcal/mol; reaction energy -2 kcal/mol
  COCC(C)C(=O)Br   Ea = 75 kcal/mol; reaction energy +16 kcal/mol
  CO/C(O)=C(/C)CBr   Ea = 77 kcal/mol; reaction energy +26 kcal/mol  ([1,3] hydrogen shift)
  C=O.CC([C]O)CBr   Ea = 107 kcal/mol; reaction energy +90 kcal/mol  (loss of formaldehyde)